Lowest calculated barriers found (gas phase, no zero-point energy; relative to separate molecules; products apart, ions in contact; closed-shell steps only)

reaction, barrier, reaction energy (kcal/mol)
N=C1C[C@H]1[C@H](O)[SiH3] >> N=C1CC1C[SiH2]O  53 ± 1  -50 ± 1
N=C1C[C@H]1[C@H](O)[SiH3] >> C[C@H](C#N)[C@H](O)[SiH3]  76 ± 1  -39 ± 1
C=C=C1OCS1.CN1NC1(C)O >> C/C(OC1(C)NN1C)=C1/OCS1  54 ± 1  -29 ± 1
ClC#CC1=CS1.ON1[SiH2]C1S >> ON1[C@H](S)[Si@@H]1CC(=S)C#CCl  19 ± 1  -67 ± 1
ClC#CC1=CS1.ON1[SiH2]C1S >> ON1[C@H](S)[Si@H]1CC(=S)C#CCl  20 ± 1  -66 ± 1
C/C=C(/C)PN.NC/C(O)=C\S >> C[C@H](PN)[C@@H](C)[C@@](O)(C=S)CN  23 ± 1  -19 ± 1
COC(C)C1=C(O)N1C >> C/N=C(/[C]O)C(C)OC  19 ± 1  -11 ± 1
COC(C)C1=C(O)N1C >> C/N=C(\[C]O)C(C)OC  20 ± 1  -9 ± 1
COC(C)C1=C(O)N1C >> C/C=C1\C(=O)N1C.CO  24 ± 1  -23 ± 1
COC(C)C1=C(O)N1C >> C/C=C1/C(=O)N1C.CO  24 ± 1  -23 ± 1
COC(C)C1=C(O)N1C >> C/C=C1\C(O)N1C.C=O  41 ± 1  -18 ± 1
CN1C(=O)C2(F)CCC=C12 >> CN1C(=O)C2=CCC=C21.F  62 ± 1  13 ± 1
CN1C(=O)C2(F)CCC=C12 >> CN1[C@]2(O)[C@]3(F)CC=C[C@]132  63 ± 1  51 ± 1
CN1C(=O)C2(F)CCC=C12 >> CN1C(=O)C2=C1C=CC2.F  71 ± 1  22 ± 1
CN1[PH]2=CC12CN.O=CC1(F)NS1 >> CN1P=C[C@]1(CN)OC[C@@]1(F)NS1  22 ± 1  -17 ± 1
CN1[PH]2=CC12CN.O=CC1(F)NS1 >> CN1C2(CN)C=P12C=O.FC1NS1  62 ± 1  -2 ± 1
C=C(C(=O)F)N(C)C=N >> CN1C=[NH+]C/C1=C(\[O-])F  28 ± 1  13 ± 1
C=C(C(=O)F)N(C)C=N >> C=C1N(C)C=NC1(O)F  39 ± 1  -3 ± 1
C=C(C(=O)F)N(C)C=N >> C#N.C/N=C(/C)C(=O)F  46 ± 1  12 ± 1
C=C(C(=O)F)N(C)C=N >> C#N.C=C(NC)C(=O)F  66 ± 1  9 ± 1
NC/N=C/CS.OC1NC=CO1 >> N/C=N/[C@H](CS)[C@H]1CO[C@H](O)N1  33 ± 1  -34 ± 1
NC/N=C/CS.OC1NC=CO1 >> NCN(/C=C/S)[C@H]1CN[C@@H](O)O1  40 ± 1  -20 ± 1
CCC(N)C(=O)C(=S)NO >> CCC(N)C(=O)/C(S)=N\O  46 ± 1  10 ± 1
CCC(N)C(=O)C(=S)NO >> CC[C@H](N)C(=O)[C@@H](S)N=O  58 ± 1  26 ± 1
CCC(N)C(=O)C(=S)NO >> CCC=N.ONC=S.[C-]#[O+]  75 ± 1  34 ± 1
CCC(N)C(=O)C(=S)NO >> CC.N=CC(=O)C(=S)NO  114 ± 1  24 ± 1
CCCCC(C)(N)Br >> CCCCC(C)=[NH2+].[Br-]  16 ± 1  5 ± 1
CCCCC(C)(N)Br >> Br.C=C(N)CCCC  74 ± 1  23 ± 1
C=C=NC1(SC)CN1 >> CC#N.CSC1=NC1  33 ± 1  -6 ± 1
C=C=NC1(SC)CN1 >> C=C[N-]C1([S+]=C)CN1  49 ± 1  42 ± 2
C=C=NC1(SC)CN1 >> C=C=N.CSC1=NC1  53 ± 1  22 ± 1
C=C=NC1(SC)CN1 >> C=C=NC(C=N)SC  53 ± 1  -14 ± 1
C=C=NC1(SC)CN1 >> CSC(=N)CCC#N  53 ± 1  -51 ± 1
C=C=NC1(SC)CN1 >> C=C(NCC#N)SC  57 ± 1  -35 ± 1
C=C=NC1(SC)CN1 >> C#C/N=C(\CN)SC  59 ± 1  -6 ± 1
C=C=NC1(SC)CN1 >> CC#N.CSC1=CN1  59 ± 1  31 ± 1
C=C=NC1(SC)CN1 >> C=C=N/C(=N/C)SC  67 ± 1  -15 ± 1